Computed reactions and barriers (gas phase, electronic energies; products apart; ±3 kJ/mol)

C[C:1]1(C)[O:2][C@H:3](N)N=N[C@@H:4]1O>>C[C:1](C)=[O:2].N/[CH:3]=N/N=[CH:4]/O
broken C1–C4, O2–C3
reaction energy -15 kJ/mol, barrier 143 kJ/mol

CC1(C)O[C@H:1]([NH2:2])[N:3]=N[C@@H]1O>>CC(C)(O[CH:1]=[NH:2])C(O)N=[NH:3]
broken C1–N3, N2–H4; formed N3–H4
reaction energy 13 kJ/mol, barrier 224 kJ/mol

CC1(C)[C@@H](O)N=N[C@@H:2]([NH2:3])[O:1]1>>CC(C)(C(O)/N=N\[CH:2]=[NH:3])[OH:1]
broken O1–C2, N3–H4; formed O1–H4
reaction energy 61 kJ/mol, barrier 246 kJ/mol

CC1(C)[O:1][C@H:2](N)N=N[C@@H:3]1O>>CC(C)([OH:1])/[C:3](O)=N\N=[CH:2]\N
broken O1–C2, C3–H4; formed O1–H4
reaction energy -77 kJ/mol, barrier 292 kJ/mol

C=C[C@:1](N)([F:2])[C@@H:3](O)CC>>C=C/[C:1](N)=[C:3](/O)CC.[FH:2]
broken C1–F2, C3–H4; formed F2–H4
reaction energy 41 kJ/mol, barrier 194 kJ/mol

C=C[C@:1]([C@@H](O)CC)([NH2:2])[F:3]>>C=C[C:1](C(O)CC)=[NH:2].[FH:3]
broken C1–F3, N2–H4; formed F3–H4
reaction energy 53 kJ/mol, barrier 198 kJ/mol

CC[C@@H]([C@@](N)(F)[CH:2]=[CH2:1])[OH:3]>>CC[C@H]1[C@@](N)(F)[C@@H:2]([CH3:1])[O:3]1
broken O3–H4; formed C1–H4, C2–O3
reaction energy 28 kJ/mol, barrier 298 kJ/mol

C=C[C@](N)(F)[C@@H:1]([OH:2])[CH2:3]C>>C=CC(N)(F)/[CH:1]=[CH:3]/C.[OH2:2]
broken C1–O2, C3–H4; formed O2–H4
reaction energy 63 kJ/mol, barrier 304 kJ/mol

C=C[C@:1](N)(F)[C@H:2](CC)[OH:3]>>C=C[CH:1](N)F.CC[CH:2]=[O:3]
broken C1–C2, O3–H4; formed C1–H4
reaction energy 76 kJ/mol, barrier 413 kJ/mol